Calculated relative energies of isomers, kcal/mol (electronic energies, gas phase; best shapes found; ±0.6 kcal/mol)

| isomer | energy |
|---|---|
| CNC(=O)C(O)CC=S | 0.0 |
| CNC(=O)C(O)/C=C/S | 0.4 |
| CNC(=O)[C@@H]1O[C@@H]1CS | 11.8 |
| CN/C(O)=C(O)/C=C/S | 23.6 |

---

| isomer | energy |
|---|---|
| O=C(O)C1(Br)CN=CN1 | 0.0 |
| O=C([O-])C1(Br)CNC=[NH+]1 | 20.1 |
| C=N/C=[NH+]\C(Br)=C(/[O-])O | 43.1 |
| OC1(O)N2C=NC1(Br)C2 | 57.1 |

---

| isomer | energy |
|---|---|
| CC1CO/C1=N/OC=O | 0.0 |
| O=CCC1CO/C1=N/O | 7.0 |
| O[C@@H]1C[C@@H]2COC2=NO1 | 9.7 |
| O=CCC1CO/C1=[NH+]/[O-] | 23.5 |
| O=CC[C@@H]1CO[C@H]1N=O | 28.8 |
| O=N[C@@H]1OC[C@H]1/C=C/O | 36.8 |

---

| isomer | energy |
|---|---|
| CC(C)=C1C=CCC1F | 0.0 |
| C=C(C)C1=CCCC1F | 0.3 |
| C=C[C@@]1(C(=C)C)C[C@H]1F | 34.1 |